Addition: 7 computed examples (electronic energies, gas phase; relative to separate molecules; closed-shell steps only; machine-learned potential)

reaction energy in eV
C=C1OOC1=C=C=O.SC1=CSC1 → [O-]C#CC1=C(CC2(S)C=[S+]C2)OO1: +0.65 ± 0.04
C=CC(=N)OC.COC(S)N=S → C=C=C(NSNC(S)OC)OC: -0.22 ± 0.09
N=CC(N)=O.OCOC=S → N=CC(N)(O)OCOC=S: +0.30 ± 0.03
N=C=CC(N)S.OCC1NC1=S → N[C@H](S)C=C=[NH+][C@@]1([S-])N[C@@H]1CO: +0.21 ± 0.04
Cc1cn[nH]c1Cl.N[SiH2]CF → CC1=CN([Si@H](N)CF)N[C@H]1Cl: -0.74 ± 0.03
CC(P)C#N.FCC1CSC1 → CC(P)C(=N)C1(CF)CSC1: -0.30 ± 0.03
CPOC(=O)Cl.ClC1(Br)C=NC1 → CPO[C@H](Cl)O[C@@H]1N=C[C@@]1(Cl)Br: +0.33 ± 0.04